Calculated barriers (gas phase, no zero-point energy; relative to separate molecules; closed-shell steps only; machine-learned potential)

reactant: NN.O=S(=O)(Cl)Cc1ccc(Cl)cc1
product: Cl.NNS(=O)(=O)Cc1ccc(Cl)cc1
barrier: 157 ± 4 kJ/mol

reactant: C#CCS(=O)(=O)Cl.CNC
product: [CH-]=C(CS(=O)(=O)Cl)[NH+](C)C
barrier: 109 ± 3 kJ/mol

reactant: C#CCS(=O)(=O)Cl.CNC
product: C#CCS(=O)(O)(Cl)N(C)C
barrier: 190 ± 3 kJ/mol

reactant: C#CCS(=O)(=O)Cl.CNC
product: C#CCS(=O)(O)=[N+](C)C.[Cl-]
barrier: 195 ± 3 kJ/mol

reactant: C#CCS(=O)(=O)Cl.CNC
product: C#CCS(=O)(Cl)(NC)OC
barrier: 396 ± 3 kJ/mol

reactant: CN(Cc1cccs1)C(=O)CC(N)=O
product: CN(Cc1cccs1)C(=O)CC(=N)O
barrier: 202 ± 4 kJ/mol

reactant: CN(Cc1cccs1)C(=O)CC(N)=O
product: CN1C=C2SC=C[C@H]2[C@@](N)(O)CC1=O
barrier: 274 ± 4 kJ/mol

reactant: CN(Cc1cccs1)C(=O)CC(N)=O
product: C=C=CC(=S)CN(C)C(=O)CC(N)=O
barrier: 448 ± 4 kJ/mol

reactant: C=COC.O=S(=O)(Cl)CC1CO1
product: COC(C)OS(=O)(Cl)=CC1CO1
barrier: 159 ± 4 kJ/mol

reactant: C=COC.O=S(=O)(Cl)CC1CO1
product: COCCOS(=O)(Cl)=CC1CO1
barrier: 293 ± 4 kJ/mol

reactant: C=COC.O=S(=O)(Cl)CC1CO1
product: C=C(OC)S(=O)(O)(Cl)CC1CO1
barrier: 354 ± 4 kJ/mol

reactant: C=N/C(OCSCC)=C(\C)O
product: C=C=C(N=C)OCSCC.O
barrier: 356 ± 3 kJ/mol

reactant: C=N/C(OCSCC)=C(\C)O
product: C=N/C=C(\C)O.CCSC=O
barrier: 391 ± 3 kJ/mol

reactant: C=N/C(OCSCC)=C(\C)O
product: C.C=NC(=C=O)OCSCC
barrier: 393 ± 3 kJ/mol

reactant: C=N/C(OCSCC)=C(\C)O
product: C=N[C@H]1OCSCC[C@@]1(C)O
barrier: 418 ± 3 kJ/mol

reactant: CN(CC(F)F)C(=O)CP(C)C
product: CN(CC(F)F)/C(O)=C/P(C)C
barrier: 269 ± 4 kJ/mol

reactant: CN(CC(F)F)C(=O)CP(C)C
product: CN(/C=C\F)C(=O)CP(C)C.F
barrier: 308 ± 4 kJ/mol

reactant: CN(CC(F)F)C(=O)CP(C)C
product: C/N=C(/O)CP(C)C.C=C(F)F
barrier: 332 ± 4 kJ/mol

reactant: CN(CC(F)F)C(=O)CP(C)C
product: C/N=C(\O)CP(C)C.C=C(F)F
barrier: 367 ± 4 kJ/mol

reactant: CN(CC(F)F)C(=O)CP(C)C
product: CN(C(=O)CP(C)C)C(F)CF
barrier: 377 ± 4 kJ/mol

reactant: CC(=O)O.O=CCS(=O)(=O)Cl
product: CC(=O)OC(O)CS(=O)(=O)Cl
barrier: 31 ± 3 kJ/mol

reactant: CC(=O)O.O=CCS(=O)(=O)Cl
product: CC(O)(O)O/C=C\S(=O)(=O)Cl
barrier: 150 ± 3 kJ/mol

reactant: CC(=O)O.O=CCS(=O)(=O)Cl
product: CC(O)(O)OS(=O)(Cl)=CC=O
barrier: 161 ± 3 kJ/mol

reactant: C1=CCC=C1.O=S(=O)(Cl)CCl
product: O=S(=O)(CCl)[C@H]1C=C[C@@H](Cl)C1
barrier: 188 ± 10 kJ/mol

reactant: C1=CCC=C1.O=S(=O)(Cl)CCl
product: O=S(=O)(CCl)[C@H]1CC=C[C@@H]1Cl
barrier: 188 ± 4 kJ/mol

reactant: C1=CCC=C1.O=S(=O)(Cl)CCl
product: O=S(Cl)(=CCl)OC1C=CCC1
barrier: 226 ± 3 kJ/mol

reactant: C1=CCC=C1.O=S(=O)(Cl)CCl
product: O=S1(Cl)(CCl)OC2C=CCC21
barrier: 239 ± 3 kJ/mol

reactant: C1=CCC=C1.O=S(=O)(Cl)CCl
product: O=S(Cl)(=CCl)OC1CC=CC1
barrier: 252 ± 3 kJ/mol

reactant: C1=CCC=C1.O=S(=O)(Cl)CCl
product: O=S(=O)(Cl)[C@H]1C=C[C@@H](CCl)C1
barrier: 253 ± 3 kJ/mol